Ring opening, calculated reaction energy and barrier (gas phase, no zero-point energy)

(reaction energy, barrier; eV)
CC12SCN1C2=O>>CC1=[S+]CN=C1[O-]  -1.02 ± 0.02  0.12 ± 0.02
CSC1(C(C)C)CC(C)=N1>>C=C(C)/N=C(\SC)C(C)C  -0.20 ± 0.03  1.63 ± 0.03
CC(C)(S)OCC1=NCC1>>C=NC(=C)COC(C)(C)S  -0.07 ± 0.03  1.58 ± 0.03
FC1=C(S)C1>>C=C(F)[C]S  0.06 ± 0.02  0.66 ± 0.02
Cl/C(Br)=C1\CSNO1>>N=[S+]C/C([O-])=C(\Cl)Br  0.08 ± 0.09  0.62 ± 0.02
CN1C=NC1C(=O)O>>C/N=C/N=C\C(=O)O  -0.37 ± 0.02  0.99 ± 0.02